Calculated reactions, lowest barriers found (electronic energies, gas phase; products apart)

# C#C[C@@H]1C=C[C@H](OC)C=C1
1. C#CC1C=CC=CC1.C=O; ΔE = 8.3 ± 0.4 kcal/mol   barrier 45.8 ± 0.5 kcal/mol
2. C#CC1=C[C@H]2[C@@H](C1)[C@H]2OC; ΔE = 5.4 ± 0.4 kcal/mol   barrier 54.7 ± 0.4 kcal/mol
3. C#C[C@H]1[C@H]2C=C(OC)C[C@@H]12; ΔE = 2.1 ± 0.4 kcal/mol   barrier 64.5 ± 0.4 kcal/mol
4. C#CC1=CCC(OC)C=C1; ΔE = -5.2 ± 0.4 kcal/mol   barrier 106.3 ± 2.1 kcal/mol